Lowest calculated barriers found (gas phase, no zero-point energy; reactants and products apart; closed-shell steps only)

CPC(N)=C=S.O=C1[C@H]2N=N[C@@H]12

| product | barrier (kJ/mol) | reaction energy (kJ/mol) |
|---|---|---|
| CP[C@@]1(N)C(=S)N2N=CC(=O)[C@H]21 | -2 ± 4 | -368 ± 4 |

---

C#CC1=NC[SiH](S)N1N

| product | barrier (kJ/mol) | reaction energy (kJ/mol) |
|---|---|---|
| C=C=C1[N-]C[SiH](S)[N+]1=N | 233 ± 9 | 200 ± 9 |
| C#C/C(N=C)=N/[SiH](N)S | 234 ± 3 | -103 ± 3 |
| C=C=C(N=C)N1[NH2+][SiH]1[S-] | 266 ± 3 | 89 ± 3 |
| C=C=C1N=C[SiH](S)N1N | 348 ± 3 | 12 ± 3 |
| C=C1NN2C1=NC[SiH]2S | 352 ± 3 | -5 ± 3 |
| C#C[C@@]12NC[Si@@H](S)N1N2 | 352 ± 3 | 86 ± 3 |

---

C[BH2-]N(CC(F)(F)F)[N+]#N

| product | barrier (kJ/mol) | reaction energy (kJ/mol) |
|---|---|---|
| CBNCC(F)(F)F.N#N | 75 ± 3 | -432 ± 3 |